Loss of acetaldehyde, calculated barrier and reaction energy (electronic energies, gas phase; products apart; closed-shell steps only)

barrier, reaction energy in kcal/mol
C=COC(S)ONC | CC=O.CNOC=S | 35 ± 1 | -5 ± 1
CC(=O)CCC(Cl)c1ccc(F)cc1 | C=CC(Cl)c1ccc(F)cc1.CC=O | 85 ± 1 | +34 ± 1
CCOC(C)CC | CC=O.CCCC | 91 ± 2 | +6 ± 1
CCOC(CO)OCCNC | CC=O.CNCCOCCO | 93 ± 1 | +15 ± 1